Calculated relative energies of isomers, kcal/mol (gas phase, no zero-point energy; best shapes found; ±0.4 kcal/mol)

| isomer | energy |
|---|---|
| C[C@]12C[C@H](C=N1)CS2 | 0.0 |
| C1=N[C@H]2CSC[C@@H]1C2 | 0.4 |
| CC1=NCC(C=S)C1 | 9.0 |

| isomer | energy |
|---|---|
| C=C(CC)COCCC | 0.0 |
| C=CCCCOCCC | 3.6 |
| CCCOCC1CCC1 | 5.2 |

| isomer | energy |
|---|---|
| CCOCC(N)=O | 0.0 |
| NC1(O)CCOC1 | 11.1 |
| CCOCC(=N)O | 12.2 |
| C[C@H]1OC[C@@]1(N)O | 25.5 |
| CCO/C=C(\N)O | 26.2 |

| isomer | energy |
|---|---|
| O=C(O)C1CCCC1 | 0.0 |
| O=C1CCCCCO1 | 11.9 |
| C=CCCCC(=O)O | 16.0 |
| OC1=CCCCCO1 | 32.9 |
| C=CCCC=C(O)O | 41.8 |
| O=C=CCCCCO | 42.9 |
| C=CCOC(O)C=C | 55.7 |
| OC#CCCCCO | 72.2 |